Computed reactions, easiest found (electronic energies, gas phase; products apart; closed-shell steps only; machine-learned potential)

reaction, barrier, reaction energy (eV)
CC(N)(SN(O)O)N(Cl)Br >> CC(=N)N(Cl)Br.O[NH+](O)[S-]  1.26 ± 0.03  0.91 ± 0.03
CC(N)(SN(O)O)N(Cl)Br >> CC(N)(SN=O)N(Cl)Br.O  1.35 ± 0.03  -1.07 ± 0.03
CC(N)(SN(O)O)N(Cl)Br >> CC(N)(S)N(Cl)Br.O=NO  1.59 ± 0.09  -0.55 ± 0.03
F[C@@]12CC=N[C@H]1CCS2 >> C1=NC2CCSC2=C1.F  2.08 ± 0.03  0.05 ± 0.03
F[C@@]12CC=N[C@H]1CCS2 >> FCCC1N=CCC1=S  3.17 ± 0.03  0.21 ± 0.03
F[C@@]12CC=N[C@H]1CCS2 >> F[C@@]12CCS[C@H]1CC=N2  3.33 ± 0.03  -0.07 ± 0.03
F[C@@]12CC=N[C@H]1CCS2 >> FC1=CC=NC1CCS  3.53 ± 0.03  0.34 ± 0.03
C[C@@H]1CN(CCO)[C@H]2C[C@@]12C >> CC1=C(C)C(C)N(CCO)C1  3.46 ± 0.03  -0.37 ± 0.03
C[C@@H]1CN(CCO)[C@H]2C[C@@]12C >> C=C1CCN(CCO)CC1C  5.12 ± 0.03  -0.25 ± 0.03